Addition, calculated reaction energy (electronic energies, gas phase; relative to separate molecules; closed-shell steps only; machine-learned potential, ±4 kJ/mol)

reaction energy in kJ/mol
- O=CCP1SS1.OC=C=C1CN1 → O/C=C(\C1=NC1)C(O)CP1SS1: -174
- O=CCP1SS1.OC=C=C1CN1 → O/C=C(/OCCP1SS1)C1=NC1: -123
- C=C(O)SC=O.O=C(C=S)CS → O=CSC(=O)CC(S)C(=O)CS: -165
- CCC(C)C=S.N/C=C(/F)CN → CCC(C)CSN/C=C(/F)CN: -53
- CC(P)=C1CC1.NC=C=NCF → CC(P)C1(NC=C=NCF)CC1: -106
- C/C(Br)=C/CO.C=C=C1NNS1 → C=C(Br)C(CO)C/C=C1/NNS1: -161
- BrC1=CC1Br.FC1NC1=S → F[C@@H]1N=C1SC1[C@H](Br)[C@H]1Br: -185
- C/C=C\N=O.O=C=CC(P)Cl → C[C@@H](/C=N/O)C(=C=O)[C@@H](P)Cl: -154
- C=C(O)P(C)N.C=CSSC=C → C=CSSCCNP(C)C(=C)O: -75
- C=CCC1NS1.CP/C=C1\CO1 → C=CC[C@@H]1SN1[C@]1(CPC)CO1: -119
- O/C(F)=N\CS.S=NOC1CC1 → OC(F)(/N=C\S)SNOC1CC1: -66
- C=N/C(O)=C\O.CCSCCO → C/N=C(/O)[C@@H](O)[C@H](C)SCCO: -139
- NCC1=CB1.O=C=CS → NC[C@@H]1B[C@H]1C(=O)C=S: -60
- FC1CC=C1Cl.NC(=S)N=O → N=C(N=O)S[C@@H]1C[C@H](F)[C@H]1Cl: -77
- CSCCC=O.NC(O)CC=S → CSCC[C@@H](O)N[C@@H](O)CC=S: -65